Computed reactions, easiest found (electronic energies, gas phase; reactants and products apart; closed-shell steps only; machine-learned potential)

Reactions of CC1(C)C[C@@]12C[C@H]2Cl
1. C=CC1(Cl)CC1(C)C; barrier 54 ± 1 kcal/mol; energy change -12 ± 1 kcal/mol
2. CC1(C)CC12C=C2.Cl; barrier 72 ± 1 kcal/mol; energy change +46 ± 1 kcal/mol  (loss of hydrogen chloride)
3. C=C(Cl)C1CC1(C)C; barrier 75 ± 2 kcal/mol; energy change -15 ± 1 kcal/mol
4. CC(Cl)C1=CC1(C)C; barrier 91 ± 2 kcal/mol; energy change +9 ± 1 kcal/mol
5. CC(C)(C)C1=C(Cl)C1; barrier 94 ± 2 kcal/mol; energy change +11 ± 1 kcal/mol

Reactions of CC1(C)N=C1O.FC1=C(CCl)NS1
1. CC1(C)NC1=O.FC1=C(CCl)NS1; barrier 19 ± 1 kcal/mol; energy change -9 ± 1 kcal/mol  (hydrogen shift, carried by another molecule)

Reactions of CCC#CC(=C=C(C)O)N=O
1. CCC#C/C(=N/O)C1=C(O)C1; barrier 47 ± 1 kcal/mol; energy change +2 ± 1 kcal/mol

Reactions of C=NC(C)C#CCO
1. C#N.CC=C=CCO; barrier 42 ± 1 kcal/mol; energy change +1 ± 1 kcal/mol  (loss of hydrogen cyanide)
2. CC1C(=C=CO)N1C; barrier 57 ± 1 kcal/mol; energy change +17 ± 1 kcal/mol
3. CC1C#CCOCN1; barrier 59 ± 1 kcal/mol; energy change +11 ± 1 kcal/mol
4. C=C=C(O)C(C)N=C; barrier 68 ± 1 kcal/mol; energy change -4 ± 1 kcal/mol  ([1,3] shift of a group)
5. C=C=C=C(C)N=C.O; barrier 70 ± 1 kcal/mol; energy change +14 ± 1 kcal/mol  (loss of water)
6. C=NC(C)/C=C1\CO1; barrier 81 ± 1 kcal/mol; energy change +6 ± 1 kcal/mol

Reactions of C/C(=C/N)SN.C=C(N)C(=O)F
1. CC(C=[NH2+])(C/C(N)=C(\[O-])F)SN; barrier 18 ± 1 kcal/mol; energy change +17 ± 1 kcal/mol  (addition)
2. C=C(SN)[C@@H](N)[C@@](O)(F)C(=C)N; barrier 37 ± 1 kcal/mol; energy change +2 ± 1 kcal/mol  (addition)
3. C=C(N)[C@@](O)(F)[C@@](C)(C=N)SN; barrier 39 ± 1 kcal/mol; energy change -1 ± 1 kcal/mol  (addition)
4. C[C@@H](SN)[C@H](N)CC(=N)C(=O)F; barrier 40 ± 1 kcal/mol; energy change -16 ± 1 kcal/mol  (addition)
5. N/C=C(/CC/C(N)=C(\O)F)SN; barrier 63 ± 1 kcal/mol; energy change +3 ± 1 kcal/mol  (addition)

Reactions of CCC1=C(CN)NO1
1. CCC(=O)C(=N)CN; barrier 19 ± 1 kcal/mol; energy change -63 ± 1 kcal/mol  (ring opening)

Reactions of COC1=C(SC)BC(C)C1
1. COC1=C(SC)BCCC1; barrier 54 ± 1 kcal/mol; energy change 0 ± 1 kcal/mol
2. B/C(SC)=C(\C=C\C)OC; barrier 58 ± 1 kcal/mol; energy change +30 ± 1 kcal/mol
3. C[OH+]C1=CC(C)[BH-]=C1SC; barrier 90 ± 1 kcal/mol; energy change +71 ± 1 kcal/mol  ([1,3] hydrogen shift)

Reactions of COC(C)N(C)CN
1. C=N.CNC(C)OC; barrier 55 ± 1 kcal/mol; energy change +19 ± 1 kcal/mol
2. CNCN(C)C(C)O; barrier 83 ± 1 kcal/mol; energy change -2 ± 1 kcal/mol
3. C.C/N=C/N.CC=O; barrier 87 ± 1 kcal/mol; energy change +6 ± 1 kcal/mol

Reactions of C=CC(C)/C=C(/C)F
1. C=C(F)[C@@H]1[C@H](C)[C@@H]1C; barrier 56 ± 1 kcal/mol; energy change +8 ± 1 kcal/mol
2. C=C(F)C1[C@@H](C)[C@@H]1C; barrier 66 ± 1 kcal/mol; energy change +5 ± 1 kcal/mol
3. C[C@@H]1[C@H]2C[C@@](C)(F)[C@@H]12; barrier 68 ± 2 kcal/mol; energy change +7 ± 1 kcal/mol
4. C/C(F)=C/C1(C)CC1; barrier 69 ± 2 kcal/mol; energy change +5 ± 1 kcal/mol
5. C#C.C/C=C/C(C)F; barrier 74 ± 1 kcal/mol; energy change +39 ± 1 kcal/mol  (loss of acetylene)
6. C=C=CC(C)C=C.F; barrier 76 ± 1 kcal/mol; energy change +28 ± 1 kcal/mol  (loss of hydrogen fluoride)
7. C=C1[C@@H]([C@H](C)F)[C@H]1C; barrier 87 ± 1 kcal/mol; energy change +16 ± 1 kcal/mol

Reactions of C=C=C1C(=O)CC1N
1. C=C=C=C(O)CC=N; barrier 34 ± 1 kcal/mol; energy change +11 ± 1 kcal/mol
2. CC#CC(=O)CC=N; barrier 42 ± 1 kcal/mol; energy change -6 ± 1 kcal/mol
3. C#CC1=C(O)CC1N; barrier 46 ± 1 kcal/mol; energy change +10 ± 1 kcal/mol  ([1,5] hydrogen shift)
4. C#CC1=C([O-])CC1[NH3+]; barrier 47 ± 1 kcal/mol; energy change +34 ± 1 kcal/mol  ([1,5] hydrogen shift)
5. C=C=CC(=O)CC=N; barrier 63 ± 1 kcal/mol; energy change -7 ± 1 kcal/mol
6. NC1CC2=C1C=CO2; barrier 70 ± 1 kcal/mol; energy change -1 ± 1 kcal/mol

Reactions of C=C1C[C@@](N)(P)[C@@H]1C#CC
1. C=C(C=C=CC)CC(=N)P; barrier 31 ± 1 kcal/mol; energy change -11 ± 1 kcal/mol

Reactions of S=C(Cl)SC1=CC1
1. S=C(Cl)C1CC1=S; barrier 49 ± 1 kcal/mol; energy change -18 ± 1 kcal/mol  ([1,3] shift of a group)
2. ClC1=CC1.S=C=S; barrier 56 ± 2 kcal/mol; energy change -4 ± 1 kcal/mol
3. S=C=CCC(=S)Cl; barrier 57 ± 1 kcal/mol; energy change -30 ± 1 kcal/mol
4. S=C1C=C1.S=CCl; barrier 64 ± 1 kcal/mol; energy change +17 ± 1 kcal/mol